Calculated reactions, lowest barriers found (gas phase, no zero-point energy; reactants and products apart; closed-shell steps only; machine-learned potential)

product, reaction energy, barrier (kcal/mol)

# BC=C=CC=C.C/C=N/CC#N
C/C=[N+]1\[BH2-]C=C2C=CCN=C2C1	-69.2 ± 0.8	30.5 ± 0.8

# N=C=C=C1COC=N1
N=C=C1C/C1=N\C=O	21.3 ± 0.6	46.9 ± 0.6  ([1,5] shift of a group)
N=C=C=C1CN1C=O	29.5 ± 0.6	65.1 ± 0.6  ([1,3] shift of a group)
N#C/C=C1\COC=N1	-39.8 ± 0.6	69.6 ± 0.6
N=C=C=C1CO[C]N1	25.7 ± 0.6	75.9 ± 0.6  ([1,2] hydrogen shift)
[C-]#[N+]C(=C=C=N)CO	26.7 ± 0.6	76.3 ± 0.6

# CC(C)([SiH3])CN
C=C(C)C.N[SiH3]	-0.8 ± 0.4	47.4 ± 0.4
CC(C)[SiH2]CN	-3.8 ± 0.4	94.0 ± 0.4
C=N.CC(C)[SiH3]	22.6 ± 0.4	102.3 ± 0.5
CC(C)([SiH3])C=N.[H][H]	28.6 ± 0.4	102.4 ± 0.4  (loss of hydrogen)

# C=CCCC(O)(O)C(C)F
C=CCCC(=O)C(C)F.O	9.3 ± 0.7	45.3 ± 0.7  (loss of water)
C[C@@H]1CC[C@@](O)([C@H](C)F)O1	-14.0 ± 0.7	53.8 ± 0.7
C=CC/C=C(/O)C(C)F.O	20.4 ± 0.7	73.1 ± 0.7  (loss of water)
C=C.C=CC(O)(O)C(C)F	28.3 ± 0.7	81.5 ± 2.1  (loss of ethylene)
C=CCCC(=O)O.CCF	0.7 ± 0.7	85.1 ± 0.7
C=CCC.CC(F)C(=O)O	3.1 ± 0.7	85.4 ± 0.7
C[C@@H]1CCC(O)(O)[C@]1(C)F	-19.8 ± 0.7	93.6 ± 0.8
OC1(O)CCCCCC1F	-15.2 ± 0.7	104.4 ± 0.7

# CC1(O)CC(O)=C1N=S
CC1(O)CC(=O)/C1=N\S	-15.5 ± 2.1	3.1 ± 2.1  ([1,5] hydrogen shift)
C=C(O)/C(N=S)=C(\C)O	-9.6 ± 2.1	24.8 ± 2.1  (ring opening)
CC1(O)CC(=O)/C1=[NH+]/[S-]	-13.7 ± 2.1	25.2 ± 2.1  ([1,4] hydrogen shift)

# COC(=O)C/N=C(\COC(F)(F)F)OC
C=C(/N=C\C(=O)OC)OC.OC(F)(F)F	23.9 ± 1.1	73.7 ± 1.1
CO[C@@H]1C=N[C@@](COC(F)(F)F)(OC)O1	14.7 ± 1.1	73.7 ± 1.1
CO/C(O)=C\N=C(/COC(F)(F)F)OC	24.8 ± 1.1	75.1 ± 1.1  ([1,3] hydrogen shift)
CO.CO/C(COC(F)(F)F)=N/C=C=O	43.9 ± 1.1	78.7 ± 1.1  (loss of methanol)
C=O.COC(=O)CN[C]COC(F)(F)F	52.6 ± 1.1	84.6 ± 1.1  (loss of formaldehyde)